Isomers by computed energy, kcal/mol (gas phase, electronic energies; best shapes found; ±0.6 kcal/mol)

CC(C)(C)C1(N)CCC(=N)O1 < CC(C)(C)C(N)(O)CCC#N < CC(C)(C)C(N)(O)CC=C=N
0.0, 6.2, 32.4

CB1CCC=C(C)O1 < C=C1B(C)CCC1O < CB1CC[C@@H]2O[C@]12C < C=C[C@@H]1O[C@]1(C)BC
0.0, 40.5, 49.4, 76.3